Computed reactions and barriers (gas phase, electronic energies; products apart; ±3 kJ/mol)

CC(=O)[C@@:1]1([OH:2])NC[Si@@H](C)[NH:3]1>>CC(=O)[C:1](NC[SiH](C)[NH2:3])=[O:2]
broken C1-N3, O2-H4; formed N3-H4
ΔE = -55 kJ/mol; barrier 164 kJ/mol

CC(=O)[C@:1]1([OH:2])NC[Si@H](C)[NH:3]1>>CC(=O)[C:1]1=[N:3][SiH](C)CN1.[OH2:2]
broken C1-O2, N3-H4; formed O2-H4
ΔE = 24 kJ/mol; barrier 209 kJ/mol

CC(=O)[C@@:1]1(O)[NH:2]C[Si@@H](C)[NH:3]1>>CC(=O)/[C:1](O)=[N:2]/C[SiH](C)[NH2:3]
broken C1-N3, N2-H4; formed N3-H4
ΔE = -10 kJ/mol; barrier 213 kJ/mol

CC(=O)[C@:1]1([OH:2])N[Si@H](C)C[NH:3]1>>CC(=O)[C:1]1=[N:3]C[SiH](C)N1.[OH2:2]
broken C1-O2, N3-H4; formed O2-H4
ΔE = 10 kJ/mol; barrier 219 kJ/mol

C[Si@@H]1C[NH:3][C@](O)([C:1](C)=[O:2])N1>>C[Si@@H]1C[N:3]2[C@@](O)(N1)[C@:1]2(C)[OH:2]
broken N3-H4; formed C1-N3, O2-H4
ΔE = 98 kJ/mol; barrier 235 kJ/mol

C[Si@@H]1CN[C@](O)(C([CH3:1])=[O:2])N1>>C[Si@@H]1CN[C@](O)(C(=[CH2:1])[OH:2])N1
broken C1-H3; formed O2-H3
ΔE = 61 kJ/mol; barrier 310 kJ/mol